Computed reactions, easiest found (electronic energies, gas phase; reactants and products apart; closed-shell steps only)

**Br.CC(=C=O)C1CCC1**
* CC(C(=O)Br)C1CCC1, reaction energy -1.37 ± 0.03 eV, Ea = 0.32 ± 0.03 eV
* C/C(=C(\O)Br)C1CCC1, reaction energy -0.52 ± 0.03 eV, Ea = 1.27 ± 0.03 eV

* * *

**COc1ccc(C(=O)C=O)cc1**
* C=O.O=CC(=O)c1ccccc1, reaction energy +0.65 ± 0.02 eV, Ea = 4.55 ± 0.02 eV

* * *

**C#[N+][O-].CC(=C=O)Oc1ccccc1**
* CC(=C=O)OC1=C[C@H]2C=NO[C@H]2C=C1, reaction energy -0.53 ± 0.04 eV, Ea = 0.96 ± 0.04 eV
* CC1(Oc2ccccc2)ON=CC1=O, reaction energy -2.66 ± 0.04 eV, Ea = 1.98 ± 0.10 eV

* * *

**CCCCC(=O)C=O**
* CCC/C=C1/OC1O, reaction energy +1.45 ± 0.01 eV, Ea = 2.75 ± 0.02 eV
* CCCC[C]O.[C-]#[O+], reaction energy +2.29 ± 0.01 eV, Ea = 2.79 ± 0.01 eV
* C=CCC.O=C=CO, reaction energy +2.14 ± 0.01 eV, Ea = 3.08 ± 0.01 eV
* CCC/C=C(\O)C=O, reaction energy -0.04 ± 0.01 eV, Ea = 3.26 ± 0.01 eV
* O=CC1(O)CCCC1, reaction energy -0.37 ± 0.01 eV, Ea = 3.55 ± 0.02 eV

* * *

**C#[N+][O-].COC(=O)CC=C=O**
* COC(=O)CC1ON=CC1=O, reaction energy -2.14 ± 0.03 eV, Ea = 1.02 ± 0.03 eV
* C=NOC(C=C=O)C(=O)OC, reaction energy -0.91 ± 0.03 eV, Ea = 1.39 ± 0.09 eV

* * *

**C1=CCC=C1.CC([SiH3])=C=O**
* C/C([SiH3])=C1/O[C@H]2C=C[C@@H]1C2, reaction energy -0.33 ± 0.03 eV, Ea = 0.86 ± 0.03 eV
* C[C@]1([SiH3])C(=O)[C@@H]2C=C[C@H]1C2, reaction energy -1.09 ± 0.03 eV, Ea = 1.20 ± 0.03 eV
* CC(=C=O)[SiH2]C1C=CCC1, reaction energy -1.16 ± 0.03 eV, Ea = 1.25 ± 0.03 eV
* CC(=[SiH2])C(=O)C1C=CCC1, reaction energy -0.14 ± 0.03 eV, Ea = 1.95 ± 0.03 eV
* CC([SiH3])(C=O)C1C=CC=C1, reaction energy -0.65 ± 0.03 eV, Ea = 2.14 ± 0.03 eV
* C/C([SiH3])=C/OC1C=CC=C1, reaction energy +0.18 ± 0.03 eV, Ea = 2.29 ± 0.03 eV
* C[C@H]1[SiH2][C@H]2CC=C[C@H]2C1=O, reaction energy -1.74 ± 0.03 eV, Ea = 2.82 ± 0.09 eV

* * *

**C=CN(C)C.O=C=CCCCl**
* C[N+](C)=CC/C([O-])=C\CCCl, reaction energy +0.15 ± 0.03 eV, Ea = 0.30 ± 0.03 eV
* CC(OC#CCCCl)N(C)C, reaction energy +0.49 ± 0.03 eV, Ea = 1.30 ± 0.03 eV
* CC(C(=O)/C=C/CCl)N(C)C, reaction energy -1.09 ± 0.03 eV, Ea = 1.82 ± 0.04 eV

* * *

**CC(=C=O)C(C)C.NN**
* C/C(=C(\O)NN)C(C)C, reaction energy -0.81 ± 0.03 eV, Ea = 0.96 ± 0.03 eV
* CC(C)C(C)C(=O)NN, reaction energy -1.91 ± 0.03 eV, Ea = 1.62 ± 0.03 eV

* * *

**CC(=O)NCC=C=O.NN**
* CC(O)(NN)NCC=C=O, reaction energy +0.09 ± 0.03 eV, Ea = 1.69 ± 0.03 eV

* * *

**C[C@H]1S[C@@]1(CN(C)O)[SiH2]N**
* C=NC[C@@]1([SiH2]N)S[C@@H]1C.O, reaction energy -0.87 ± 0.03 eV, Ea = 2.61 ± 0.03 eV

* * *

**CC(N)(F)N=O.CC(S)N(C)F**
* C[C@H](SN(O)[C@](C)(N)F)N(C)F, reaction energy -0.77 ± 0.04 eV, Ea = 1.96 ± 0.09 eV

* * *

**C=[N+](C)[O-].O=C=CCC1CC1**
* CN(O)COC#CCC1CC1, reaction energy +0.66 ± 0.03 eV, Ea = 1.34 ± 0.03 eV